Calculated reactions (gas phase, no zero-point energy; ±0.8 kcal/mol)

Reactant: CC1=C(C(F)(Cl)CBr)CN1P
Product: C=C(/C(C)=N/P)C(F)(Cl)CBr
Barrier: 28.8 kcal/mol

Reactant: CC1=C(C(F)(Cl)CBr)CN1P
Product: C=C(/C(C)=N\P)C(F)(Cl)CBr
Barrier: 45.6 kcal/mol